[1,2] shift of a group, calculated reaction energy (gas phase, electronic energies; closed-shell steps only)

reaction energy in kJ/mol
- C[C@@H]1CNCO[C@]1(Cl)PCF → C=[PH](F)C1(Cl)OCNCC1C: -27 ± 3
- C=CC(C)OP(S)OC → C=CC(C)OP(C)(=O)S: -136 ± 3
- CPC(Br)(C=N)OCF → C[PH](OCF)=C(Br)C=N: -24 ± 3
- CC1([N+](=O)[O-])OCCO1 → CC1(ON=O)OCCO1: -10 ± 3
- CC([O-])c1ccncc1 → COC=C1C=C[N-]C=C1: 82 ± 3
- COC(C)(O)SC(N)=C=O → COC(C)(O)[S+]=C=C(N)[O-]: 59 ± 3
- CC[O-] → [CH2-]OC: 192 ± 1
- CC(=O)C(C)[O-] → C[CH-]OC(C)=O: 107 ± 1
- CC([O-])c1ccccc1 → CO[CH-]c1ccccc1: 113 ± 2
- CC([O-])C(=O)O → CO/C=C(/[O-])O: 71 ± 1